Calculated reaction path (gas phase, no zero-point energy; ±0.6 kcal/mol)

CC1CCCCC1=N → CC1CCCC=C1N ([1,3] hydrogen shift)

21
reactant, positions in Å
C 2.114 -1.062 0.246
C 0.665 -0.732 -0.063
C -0.118 -0.419 1.220
C -1.578 -0.081 0.946
C -1.693 1.078 -0.037
C -0.945 0.765 -1.334
C 0.487 0.413 -1.041
N 1.416 1.103 -1.575
H 2.662 -1.372 -0.644
H 2.626 -0.202 0.681
H 2.165 -1.875 0.970
H 0.192 -1.607 -0.525
H 0.363 0.427 1.721
H -0.043 -1.272 1.898
H -2.085 0.161 1.881
H -2.080 -0.960 0.530
H -1.260 1.975 0.412
H -2.739 1.300 -0.253
H -1.426 -0.087 -1.825
H -0.961 1.607 -2.022
H 2.331 0.768 -1.276

21
transition state, 68.6 kcal/mol above the reactant
C 2.156 -0.869 0.415
C 0.680 -0.752 0.068
C -0.178 -0.405 1.295
C -1.646 -0.181 0.942
C -1.817 1.016 0.002
C -0.901 0.882 -1.197
C 0.375 0.262 -0.990
N 1.213 0.819 -1.840
H 2.749 -1.196 -0.439
H 2.547 0.092 0.751
H 2.300 -1.594 1.216
H 0.320 -1.714 -0.317
H 0.226 0.502 1.757
H -0.074 -1.206 2.029
H -2.222 -0.031 1.858
H -2.038 -1.081 0.461
H -1.585 1.928 0.558
H -2.858 1.101 -0.311
H -1.366 0.495 -2.103
H 0.170 1.549 -2.096
H 2.043 0.310 -2.148

21
product, 4.1 kcal/mol relative to the reactant
C 2.148 -0.487 0.453
C 0.672 -0.657 0.095
C -0.194 -0.450 1.336
C -1.667 -0.322 0.983
C -1.880 0.922 0.133
C -0.888 0.979 -0.994
C 0.246 0.265 -1.023
N 1.161 0.362 -2.087
H 2.810 -0.740 -0.372
H 2.351 0.546 0.735
H 2.399 -1.129 1.298
H 0.524 -1.686 -0.259
H 0.131 0.466 1.838
H -0.023 -1.273 2.032
H -2.278 -0.278 1.886
H -1.982 -1.204 0.419
H -1.796 1.814 0.764
H -2.893 0.933 -0.273
H -1.112 1.629 -1.833
H 0.748 0.745 -2.924
H 1.621 -0.511 -2.298

Bond lengths, start to saddle to product (Å; atoms in order): C6–H20 1.09, 1.55, 2.54; N8–H20 2.47, 1.30, 1.01